Easiest reactions found, calculated (gas phase, electronic energies; products apart; closed-shell steps only; machine-learned potential)

Start: C=C1C[B-]1(C)/[S+]=C1\SSC1C

| product | barrier (kcal/mol) | reaction energy (kcal/mol) | kind |
|---|---|---|---|
| C=C1CB(C)SC(C(C)[S-])=[S+]1 | 4.6 ± 0.8 | -21.1 ± 2.1 |  |

Start: N[Si@H]1C[C@H]([SiH3])CCN1

| product | barrier (kcal/mol) | reaction energy (kcal/mol) | kind |
|---|---|---|---|
| CC([SiH3])CCN[SiH]=N | 76.0 ± 0.6 | +39.7 ± 0.6 |  |
| C=CC([SiH3])C[SiH](N)N | 76.3 ± 0.6 | +8.9 ± 0.6 |  |
| N=CCC([SiH3])C[SiH2]N | 78.6 ± 0.6 | +37.6 ± 0.6 |  |
| CC([SiH3])CC/N=[SiH]/N | 86.1 ± 0.6 | +40.4 ± 0.6 |  |
| CCC([SiH3])C[Si](=N)N | 94.5 ± 0.6 | +23.4 ± 0.6 |  |

Start: NC[C@]1(S)OC(=O)[C@H](S)S1

| product | barrier (kcal/mol) | reaction energy (kcal/mol) | kind |
|---|---|---|---|
| NC[C@]1(S)O[C@]2(O)S[C@@H]2S1 | 36.3 ± 0.7 | +23.2 ± 0.7 |  |
| NCC(=S)OC(=O)C(S)S | 44.3 ± 0.7 | +15.1 ± 0.7 |  |
| NCC(S)(S)OC(=O)C=S | 47.0 ± 0.7 | +21.9 ± 0.7 |  |
| NCC(=S)SC(S)C(=O)O | 49.3 ± 0.7 | +0.3 ± 0.7 |  |

Start: C[C@H]1NCN[C@@]1(C)O

| product | barrier (kcal/mol) | reaction energy (kcal/mol) | kind |
|---|---|---|---|
| CC(=O)C(C)NCN | 36.1 ± 0.6 | +3.6 ± 0.6 |  |
| CC1=NCNC1C.O | 49.2 ± 0.6 | +8.3 ± 0.6 | loss of water |
| C=N[C@@](C)(O)[C@@H](C)N | 61.5 ± 0.6 | +7.2 ± 0.6 |  |
| C=N[C@H](C)[C@@](C)(N)O | 68.0 ± 0.6 | +9.2 ± 0.6 |  |